Easiest reactions found, calculated (electronic energies, gas phase; products apart; closed-shell steps only)

# OC/N=C\SC[SiH3]

| product | barrier (eV) | reaction energy (eV) |
|---|---|---|
| OC[NH+]1[CH-]SC[SiH2]1 | 2.43 ± 0.02 | 0.77 ± 0.02 |
| [C-]#[N+]CO.[SiH3]CS | 2.69 ± 0.02 | 1.12 ± 0.02 |
| C[SiH3].O/C=N/C=S | 2.75 ± 0.02 | 0.26 ± 0.02 |
| C[SiH2]S/C=N\CO | 3.18 ± 0.02 | -1.14 ± 0.02 |

* * *

# C[C@@H]1C/C(=C\Cl)S[C@H]1CF

| product | barrier (eV) | reaction energy (eV) |
|---|---|---|
| CC(/C=C/F)CC(=S)CCl | 2.66 ± 0.03 | 0.81 ± 0.03 |
| CC(/C=C\F)CC(=S)CCl | 2.83 ± 0.03 | 0.76 ± 0.03 |
| CC(C/C=C/Cl)C(=S)CF | 3.52 ± 0.03 | 0.86 ± 0.03 |
| C/C(=C\CF)CC(=S)CCl | 3.54 ± 0.03 | 0.84 ± 0.03 |

* * *

# C#CC(=S)CC(N)CC

| product | barrier (eV) | reaction energy (eV) |
|---|---|---|
| C#CC(=C)S.CCC=N | 1.39 ± 0.03 | 0.94 ± 0.03 |
| [CH-]=C1[NH2+]C(CC)CC1=S | 1.45 ± 0.03 | 1.25 ± 0.03 |
| C#C/C(S)=C/C(N)CC | 1.87 ± 0.03 | 0.04 ± 0.03 |
| C=C=C([S-])CC(=[NH2+])CC | 2.15 ± 0.09 | 0.72 ± 0.03 |
| C#C[C@@H]1C[C@@H](CC)NS1 | 2.60 ± 0.03 | -0.16 ± 0.03 |
| C[C@@H]1CC2=C(C[C@@H]1N)S2 | 2.88 ± 0.03 | 0.21 ± 0.03 |
| C=C1NC(CC)CC1=S | 3.20 ± 0.03 | -1.52 ± 0.03 |
| C=C1C(=S)C[C@@H](N)[C@H]1C | 3.50 ± 0.03 | -1.52 ± 0.03 |

* * *

# COP(C)C[SiH2]C

| product | barrier (eV) | reaction energy (eV) |
|---|---|---|
| CO.C[SiH2]/C=P/C | 2.52 ± 0.02 | 1.64 ± 0.02 |
| C=PC[SiH2]C.CO | 2.66 ± 0.02 | 1.65 ± 0.02 |
| C=O.C[SiH2]CPC | 3.56 ± 0.02 | 1.33 ± 0.02 |
| C=POC.C[SiH2]C | 3.80 ± 0.02 | 1.15 ± 0.02 |
| COP(C)[SiH](C)C | 4.53 ± 0.10 | -0.17 ± 0.02 |

* * *

# C=C(C)C(F)CCC

| product | barrier (eV) | reaction energy (eV) |
|---|---|---|
| C=CC.CC(C)=CF | 2.68 ± 0.02 | 1.07 ± 0.02 |
| C=C(C)/C=C\CC.F | 2.72 ± 0.02 | 0.60 ± 0.02 |
| CC1(C)CCCC1F | 3.18 ± 0.09 | -0.71 ± 0.02 |
| C[C@@H]1C[C@@H](C)[C@@H](F)C1 | 4.51 ± 0.03 | -0.67 ± 0.02 |
| C[C@@H]1C[C@H](C)[C@@H](F)C1 | 4.65 ± 0.03 | -0.66 ± 0.02 |
| C.C#CC(F)CCC | 5.15 ± 0.02 | 1.62 ± 0.02 |

* * *

# C/N=N\C1=NN(C)CS1

| product | barrier (eV) | reaction energy (eV) |
|---|---|---|
| C=N/N=C1\NN(C)CS1 | 1.37 ± 0.03 | -0.39 ± 0.03 |
| C=NN1C2SCN(C)N21 | 2.14 ± 0.03 | 1.12 ± 0.03 |